Calculated reactions, lowest barriers found (electronic energies, gas phase; products apart; closed-shell steps only; ±1.6 kJ/mol)

**C=CC(C=C)CC(C)O**
  C=C[C@@H]1CCO[C@H](C)C1   barrier 284 kJ/mol; ΔE = -68 kJ/mol
  C#C.C/C=C\CC(C)O   barrier 297 kJ/mol; ΔE = 143 kJ/mol
  C=CCC(C=C)C=C.O   barrier 297 kJ/mol; ΔE = 60 kJ/mol
  C=CC(C)C=C.CC=O   barrier 374 kJ/mol; ΔE = 52 kJ/mol
  C.C=CC(C=C)CC=O   barrier 379 kJ/mol; ΔE = 46 kJ/mol
  C=C[C@@H]1CC[C@@](C)(O)C1   barrier 419 kJ/mol; ΔE = -87 kJ/mol
  C[C@@H](O)C[C@H]1C=CCC1   barrier 440 kJ/mol; ΔE = -83 kJ/mol